Easiest reactions found, calculated (gas phase, no zero-point energy; products apart; closed-shell steps only)

reaction, barrier, reaction energy (kcal/mol)
C/N=C1\C(C(=S)OC)N1C>>C=NC(/C=C(\S)OC)=N/C  26.5 ± 0.7  -11.4 ± 0.7
C/N=C1\C(C(=S)OC)N1C>>C=N/C(CC(=S)OC)=N\C  42.4 ± 2.1  -22.6 ± 0.7
C/N=C1\C(C(=S)OC)N1C>>C/N=C1\C(=C(/S)OC)N1C  63.0 ± 0.7  24.6 ± 0.7
NC[C@@H]1CC[C@@H]1O>>NCC1C=CC1.O  74.4 ± 0.5  21.1 ± 0.5
NC[C@@H]1CC[C@@H]1O>>[NH3+]C[C-]1CCC1O  75.3 ± 0.5  73.3 ± 0.5
NC[C@@H]1CC[C@@H]1O>>CCC(C=O)CN  79.0 ± 0.5  -10.7 ± 0.5
NC[C@@H]1CC[C@@H]1O>>C=CCCC(N)O  83.3 ± 2.1  -5.5 ± 0.5
NC[C@@H]1CC[C@@H]1O>>N[C@@H]1CCC[C@@H]1O  104.3 ± 0.6  -18.3 ± 0.5
OB(O)[C@@H]1CC[C@H]1F>>F.OB(O)C1C=CC1  64.1 ± 0.6  18.9 ± 0.6
OB(O)[C@@H]1CC[C@H]1F>>C=C(B(O)O)C(C)F  77.1 ± 2.1  -6.8 ± 0.6
N[C@@H]1CC[C@H]1c1ccc(Cl)cc1>>C=C.N/C=C/c1ccc(Cl)cc1  64.3 ± 2.2  18.3 ± 0.8
N[C@@H]1CC[C@H]1c1ccc(Cl)cc1>>C=C(N)C(C)c1ccc(Cl)cc1  85.7 ± 2.2  -8.0 ± 0.8
N[C@@H]1CC[C@H]1c1ccc(Cl)cc1>>N=CCCCc1ccc(Cl)cc1  87.2 ± 0.8  -6.7 ± 0.8
N[C@@H]1CC[C@H]1c1ccc(Cl)cc1>>CCC(C=N)c1ccc(Cl)cc1  89.7 ± 0.8  -7.0 ± 0.8
N[C@@H]1CC[C@H]1c1ccc(Cl)cc1>>ClC1=CC=C2[C@@H](C1)N[C@@H]1CC[C@@H]21  104.0 ± 0.9  47.1 ± 0.8
C=C(CC(=N)C=O)/C(C)=C\C>>CC1=C2CC(=N)[C@@H](C2)O[C@H]1C  48.9 ± 0.8  15.7 ± 0.8
CN1OC2CC=C21>>CN=C=CCC=O  14.2 ± 2.1  -87.0 ± 0.5
CN1OC2CC=C21>>C=CC1=CON1C  19.3 ± 0.5  -42.9 ± 0.5
C/C=C(\Cl)C(N)NOC>>C/C=C(Cl)/C=N/OC.N  53.5 ± 0.6  3.8 ± 0.6
C/C=C(\Cl)C(N)NOC>>C/C=C(\Cl)C(=N)N.CO  59.8 ± 0.6  -31.0 ± 0.6
C/C=C(\Cl)C(N)NOC>>C/C=C(\Cl)C=N.CON  67.4 ± 0.6  17.0 ± 0.6
C=C/C(=C\O)C(C)/C(C)=C/C>>C/C=C(\C=O)C(C)/C(C)=C/C  25.1 ± 0.5  -9.2 ± 0.4